Computed activation energies (gas phase, electronic energies; closed-shell steps only)

From CC(B(O)O)C(=O)O
  CC=C=O.OB(O)O   activation energy 177 ± 2 kJ/mol
  CC1B(O)OC1(O)O   activation energy 242 ± 2 kJ/mol
  CC(B(O)O)=C(O)O   activation energy 280 ± 2 kJ/mol  ([1,3] hydrogen shift)
  CCC(=O)O.O=BO   activation energy 295 ± 2 kJ/mol
  CCB(O)O.O=C=O   activation energy 328 ± 2 kJ/mol  (loss of carbon dioxide)

From O=C1PCC1(F)CCl
  C=C(F)CCl.O=C=P   activation energy 211 ± 3 kJ/mol  (retro-[2+2] cycloaddition)
  FC1(CCl)CP1.[C-]#[O+]   activation energy 233 ± 9 kJ/mol  (loss of carbon monoxide)
  O=C1CC(F)(Cl)CP1   activation energy 247 ± 2 kJ/mol
  F.O=C1P2CC12CCl   activation energy 255 ± 2 kJ/mol  (loss of hydrogen fluoride)
  O=CP1CC1(F)CCl   activation energy 263 ± 9 kJ/mol
  OC1=PCC1(F)CCl   activation energy 264 ± 2 kJ/mol  ([1,3] hydrogen shift)
  F.O=C1PC=C1CCl   activation energy 283 ± 2 kJ/mol  (loss of hydrogen fluoride)
  O=C1PCCC1(F)Cl   activation energy 318 ± 3 kJ/mol

From CCCC(OC)C(=O)O
  C=O.CCCC=C(O)O   activation energy 297 ± 2 kJ/mol  (loss of formaldehyde)
  CCCCOC.O=C=O   activation energy 324 ± 2 kJ/mol  (loss of carbon dioxide)
  CCCC(OC)=C(O)O   activation energy 326 ± 2 kJ/mol  ([1,3] hydrogen shift)
  COC1CCCC1(O)O   activation energy 343 ± 2 kJ/mol
  CCC[C]OC.O.[C-]#[O+]   activation energy 367 ± 2 kJ/mol

From CC(C)(C#N)C1=CCC1
  C=CC(=C)C(C)(C)C#N   activation energy 154 ± 3 kJ/mol  (ring opening)

From CC(CN)C(=O)O
  C=N.CC=C(O)O   activation energy 225 ± 2 kJ/mol
  C/C(C[NH3+])=C(\[O-])O   activation energy 238 ± 2 kJ/mol  ([1,3] hydrogen shift)
  CC1CNC1(O)O   activation energy 250 ± 2 kJ/mol
  CC1CNC1=O.O   activation energy 262 ± 2 kJ/mol  (loss of water)
  CCCN.O=C=O   activation energy 324 ± 2 kJ/mol  (loss of carbon dioxide)
  CC(CN)=C(O)O   activation energy 334 ± 2 kJ/mol  ([1,3] hydrogen shift)
  CC(=C=O)CN.O   activation energy 345 ± 2 kJ/mol  (loss of water)

From CP(C)CC(S)C(=O)O
  CP(C)CC1SC1(O)O   activation energy 158 ± 3 kJ/mol
  CP(C)CC1SC1=O.O   activation energy 213 ± 3 kJ/mol  (loss of water)
  CP(C)CC(S)=C(O)O   activation energy 309 ± 3 kJ/mol  ([1,3] hydrogen shift)
  CP(C)CCS.O=C=O   activation energy 313 ± 3 kJ/mol  (loss of carbon dioxide)
  CC(S)C(=O)OP(C)C   activation energy 326 ± 3 kJ/mol
  CP(C)CC(S)=C=O.O   activation energy 328 ± 3 kJ/mol  (loss of water)
  CP1CC(=O)C(S)C1.O   activation energy 336 ± 3 kJ/mol  (loss of water)

From C=C1C[C@]2(C)O[C@H]12
  C=C1[CH-][O+]=C(C)C1   activation energy 147 ± 8 kJ/mol  (ring opening)
  C=C1CC1C(C)=O   activation energy 188 ± 8 kJ/mol
  C=C1CC1(C)C=O   activation energy 210 ± 1 kJ/mol
  C=C1CC(=C)C1O   activation energy 263 ± 1 kJ/mol
  C=C1C=C(C)C1O   activation energy 271 ± 1 kJ/mol
  CC12C=C(CO1)C2   activation energy 305 ± 2 kJ/mol  ([1,3] shift of a group)

From C#CCC(C(=O)O)c1ccc(N)cc1
  NC1=C[C@H]2C3=C[C@@H]1C=C2[C@@H](C(=O)O)C3   activation energy 303 ± 4 kJ/mol
  NC1=C[C@H]2C3=C[C@@H]1C=C2[C@H](C(=O)O)C3   activation energy 309 ± 4 kJ/mol